[1,5] hydrogen shift, calculated barrier and reaction energy (gas phase, electronic energies; closed-shell steps only)

(barrier, reaction energy; kcal/mol)
C/C=C(CCN)/N=C(/C)N | CC/C(CCN)=N\C(C)=N | 32.2 ± 0.7 | 1.9 ± 0.7
CC(=O)N(C)C(=N)NO | C=C([O-])N(C)/C(N)=[NH+]/O | 38.0 ± 0.6 | 26.6 ± 0.6
CC/C(N)=C(\N=N)SC | C=[S+]/C([N-]N)=C(\N)CC | 47.7 ± 0.6 | 46.6 ± 0.6
C=C=C(/C=C/C)C(=C)C | C#C/C(=C\CC)C(=C)C | 48.5 ± 0.4 | -0.3 ± 0.4
C#C/C(=C\N)C(C)=O | C=C=C(C=[NH2+])C(=C)[O-] | 69.5 ± 2.1 | 53.9 ± 2.1
N/C(Cl)=C1\CCC=C1O | N=C(Cl)C1=C(O)CCC1 | 71.2 ± 0.6 | -10.3 ± 0.6